Calculated start, saddle point and product (gas phase, no zero-point energy; from a machine-learned potential, ±1.3 kcal/mol)

C=C(ON)C(C)(F)Br → C/C(F)=C(/CBr)ON ([1,3] shift of a group)

Start (Å)
C -1.578 0.767 0.023
C -0.381 0.206 0.185
O -0.070 -0.885 0.939
N -1.141 -1.439 1.688
C 0.866 0.708 -0.490
C 1.658 -0.358 -1.202
F 0.529 1.687 -1.378
Br 1.992 1.556 0.876
H -1.664 1.631 -0.613
H -2.464 0.396 0.510
H -1.865 -1.668 1.009
H -1.506 -0.675 2.251
H 2.533 0.094 -1.660
H 1.026 -0.797 -1.973
H 1.963 -1.128 -0.502

Saddle point (Å), 44.0 kcal/mol above the start
C -1.591 0.825 0.001
C -0.613 -0.083 -0.283
O -0.463 -1.306 0.305
N -0.794 -1.356 1.705
C 0.505 0.332 -1.020
C 1.769 -0.400 -1.178
F 0.369 1.393 -1.774
Br 0.664 1.825 1.543
H -1.594 1.777 -0.499
H -2.376 0.613 0.712
H -1.806 -1.284 1.752
H -0.399 -0.499 2.099
H 2.586 0.314 -1.255
H 1.726 -0.981 -2.103
H 1.914 -1.073 -0.341

Product (Å), +2.8 kcal/mol from the start
C -1.637 0.974 0.139
C -0.528 0.025 -0.104
O -0.558 -1.196 0.537
N -0.031 -1.149 1.881
C 0.449 0.244 -0.991
C 1.577 -0.645 -1.351
F 0.439 1.406 -1.673
Br -1.353 2.083 1.744
H -1.748 1.683 -0.671
H -2.565 0.443 0.326
H -0.613 -0.483 2.382
H 0.880 -0.702 1.792
H 2.523 -0.150 -1.132
H 1.553 -0.860 -2.419
H 1.509 -1.575 -0.796

Bond lengths, start to saddle to product (Å; atoms in order): C5–Br8 1.96, 2.97, 3.76; C1–Br8 3.75, 2.91, 1.97